Addition, calculated (electronic energies, gas phase; relative to separate molecules; closed-shell steps only)

(barrier, reaction energy; kJ/mol)
C=CO.O=C(O)CCS | O=CCC(O)(O)CCS | 116 ± 3 | -32 ± 3
C#CCS.C#N | N=CC=C=CS | 137 ± 2 | -62 ± 2
C=COC.N#CCS | COC(C)SCC#N | 143 ± 2 | -100 ± 2
Cc1c[nH]sc1=O.S=C(S)C1N=N1 | C=C1C(=O)SN[C@H]1N1N[C@@H]1C(=S)S | 151 ± 4 | 16 ± 4
C=C(S)C1=NC1.CC(Cl)=C1CC1 | C=C(S)[C@]1([C@](C)(Cl)C2=CC2)CN1 | 153 ± 4 | -44 ± 4
O=CCS.c1cc[nH]c1 | O=CCSC1C=CCN1 | 166 ± 3 | 17 ± 3
C=CO.COCCS | COCCSC(C)O | 179 ± 2 | -91 ± 2
C=CCS.CNC | CC(CS)N(C)C | 194 ± 2 | -92 ± 2
C=COC.O=CCS | COCCC(=O)CS | 196 ± 2 | -112 ± 2
C#[N+][O-].CCS | CC(S)/C=N\O | 199 ± 2 | -143 ± 2
C=COC.OCCCS | COC(C)OCCCS | 201 ± 3 | -88 ± 3
C1=CCC=C1.SCc1ccc(Cl)cc1 | SCc1ccc(Cl)c(C2C=CCC2)c1 | 203 ± 4 | -89 ± 4
C#N.FC(F)(F)CS | [CH]NSCC(F)(F)F | 257 ± 2 | 180 ± 2
NCCS.c1ccoc1 | NC[C@H](S)[C@@H]1C=CCO1 | 262 ± 3 | -21 ± 3
C=COC.FC(F)(F)OCS | CO[C@H](C)[C@@H](S)OC(F)(F)F | 313 ± 3 | -97 ± 3